Lowest calculated barriers found (gas phase, no zero-point energy; relative to separate molecules; machine-learned potential, ±0.7 kcal/mol)

{
  "reactant": "C=C=CC#CC.FB(F)F",
  "reactions_kcal_mol": [
    {
      "product": "CC#C/C=C(\\CF)B(F)F",
      "barrier": 38,
      "reaction_energy": 3
    }
  ]
}